Computed reactant, transition state and product (gas phase, no zero-point energy; machine-learned potential, ±0.6 kcal/mol)

C=CC([O-])(C=C)C(F)F → [CH-]=CC(O)(C=C)C(F)F ([1,4] hydrogen shift)

Start (Å)
C -0.01 -2.15 -1.20
C -0.29 -1.36 -0.16
C 0.32 0.05 -0.07
C -0.87 0.99 0.18
C -1.11 2.02 -0.63
O 1.10 0.38 -1.09
C 1.17 0.04 1.21
F 1.60 1.29 1.55
F 0.50 -0.42 2.34
H 0.66 -1.75 -1.96
H -0.44 -3.14 -1.30
H -0.96 -1.70 0.63
H -1.52 0.79 1.03
H -0.42 2.18 -1.46
H -1.95 2.69 -0.49
H 2.04 -0.60 1.06

Saddle point (Å), 21.5 kcal/mol above the start
C 0.08 -2.08 -1.25
C -0.35 -1.47 -0.14
C 0.23 -0.04 -0.00
C -0.88 0.97 0.18
C -1.14 1.93 -0.70
O 1.01 0.18 -1.12
C 1.15 -0.03 1.21
F 1.70 1.21 1.45
F 0.48 -0.35 2.37
H 0.84 -0.86 -1.59
H -0.29 -3.09 -1.44
H -1.03 -1.82 0.64
H -1.49 0.85 1.07
H -0.52 2.03 -1.58
H -1.97 2.61 -0.55
H 1.97 -0.74 1.07

Product (Å), 20.6 kcal/mol from the start
C 0.07 -2.15 -1.24
C -0.34 -1.47 -0.16
C 0.23 -0.05 -0.01
C -0.88 0.95 0.17
C -1.14 1.93 -0.69
O 1.02 0.22 -1.12
C 1.15 -0.04 1.20
F 1.70 1.19 1.43
F 0.48 -0.35 2.35
H 0.93 -0.69 -1.61
H -0.36 -3.16 -1.31
H -1.03 -1.79 0.63
H -1.49 0.82 1.06
H -0.52 2.05 -1.57
H -1.97 2.61 -0.54
H 1.96 -0.75 1.06

Changing bonds at start, saddle and product (Å; atoms numbered as listed): C1-H10 1.08, 1.48, 1.74; O6-H10 2.34, 1.16, 1.03